Isomers by computed energy, kcal/mol (electronic energies, gas phase; best shapes found; from a machine-learned potential, ±0.7 kcal/mol)

isomer,energy
C/C(=N/O)[C@](C)(F)[C@@](C)(F)Cl,0.0
C/C(=N/O)C(F)(Cl)C(C)(C)F,1.4
C[C@H](N=O)[C@](F)(Cl)C(C)(C)F,15.2

---

isomer,energy
C=CC(=C)/C=N\C=C=O,0.0
O=C=C/N=C/C1=CCC1,4.0
O=C=C/N=C\[C@@]12C[C@@H]1C2,23.5
O=C=C=NC=C1CCC1,25.7